Computed activation energies (electronic energies, gas phase; relative to the pair in contact; machine-learned potential, ±2 kcal/mol)

reactant: O=CC1=[CH:1]C(=O)NC1=O.O[O-:2]
product: O=C1NC(=O)[CH:1]([O:2]O)/C1=C\[O-]
bonds: formed C1–O2
barrier: 3 kcal/mol